Calculated reactions, lowest barriers found (gas phase, electronic energies; products apart; closed-shell steps only; from a machine-learned potential)

O=C=NC(=S)OC1CCO1

| product | barrier (kcal/mol) | reaction energy (kcal/mol) | kind |
|---|---|---|---|
| O=C1CCO1.O=CN=C=S | 46.4 ± 0.7 | -3.0 ± 0.7 |  |
| C=C.O=C=NC(=S)OC=O | 62.9 ± 0.7 | 5.1 ± 0.7 | retro-[2+2] cycloaddition |
| C=COC(=S)N=C=O.C=O | 66.1 ± 0.7 | 17.1 ± 0.7 | retro-[2+2] cycloaddition |
| OC1=NC(=S)OC12CCO2 | 84.2 ± 0.8 | -4.1 ± 0.7 |  |

---

CC(C)(O)C(O)O

| product | barrier (kcal/mol) | reaction energy (kcal/mol) | kind |
|---|---|---|---|
| CC(C)(O)C=O.O | 48.9 ± 0.3 | 12.5 ± 0.3 | loss of water |
| CC(C)C(=O)O.O | 66.0 ± 0.3 | -8.5 ± 0.3 | loss of water |
| C=C(C)C(O)O.O | 72.2 ± 0.3 | 20.8 ± 0.3 | loss of water |
| CC(C)(O)C(=O)O.[H][H] | 75.1 ± 0.3 | 11.6 ± 0.3 | loss of hydrogen |
| C.CC(=O)C(O)O | 90.2 ± 0.3 | 13.4 ± 0.3 | loss of methane |

---

CN1CCC=C1Br

| product | barrier (kcal/mol) | reaction energy (kcal/mol) | kind |
|---|---|---|---|
| C[N+]1=CCC[C-]1Br | 60.6 ± 0.5 | 26.9 ± 0.5 | hydrogen shift |
| C/N=C(\Br)C1CC1 | 67.9 ± 2.1 | 6.5 ± 0.5 | [1,3] shift of a group |
| C=[N+]1CCC[C-]1Br | 75.0 ± 0.5 | 24.2 ± 0.5 | [1,4] hydrogen shift |

---

C=C=C(CF)C(C)C

| product | barrier (kcal/mol) | reaction energy (kcal/mol) | kind |
|---|---|---|---|
| C=CC.CC#CCF | 59.7 ± 0.6 | 25.7 ± 0.6 | loss of propene |
| C#CC(=C)C(C)C.F | 66.1 ± 0.7 | 10.5 ± 0.6 | loss of hydrogen fluoride |